Computed activation energies (gas phase, electronic energies; relative to separate molecules; closed-shell steps only)

CC(=O)C1=C(Cl)CC1

| product | barrier (kcal/mol) | kind |
|---|---|---|
| C=C(Cl)C(=C)C(C)=O | 36.1 ± 0.6 | ring opening |
| C=C(O)C1=C(Cl)CC1 | 68.4 ± 0.6 | [1,3] hydrogen shift |
| C/C(O)=C1/CC=C1Cl | 77.0 ± 0.6 | [1,5] hydrogen shift |
| CC(=O)C1=C(CCl)C1 | 87.5 ± 0.6 |  |

FC1=COCCN1

| product | barrier (kcal/mol) | kind |
|---|---|---|
| C=C.N=C(F)C=O | 52.7 ± 0.5 | retro-[4+2] cycloaddition |
| FC1=C[OH+]CC[N-]1 | 66.5 ± 0.5 | hydrogen shift |
| C1=COCCN=1.F | 81.8 ± 0.5 | loss of hydrogen fluoride |
| C=N/C(F)=C\OC | 105.7 ± 0.5 |  |

C=C/C=C(/Br)CSCC(C)=O

| product | barrier (kcal/mol) | kind |
|---|---|---|
| C/C=C\C(Br)=C\SCC(C)=O | 39.9 ± 0.8 | [1,5] hydrogen shift |
| C=CCC(=C)Br.CC(=O)C=S | 44.3 ± 0.8 |  |
| C/C=C/C(Br)=C/SCC(C)=O | 76.8 ± 0.8 | [1,5] hydrogen shift |

CC1=CCOCN1C

| product | barrier (kcal/mol) | kind |
|---|---|---|
| C=C/C(C)=N/C.C=O | 38.3 ± 0.6 | retro-[4+2] cycloaddition |

CC[C@H]1[C@@H]2[C@H](C(=O)OC)[C@H]12

| product | barrier (kcal/mol) | kind |
|---|---|---|
| CCC1=CC1/C=C(\O)OC | 67.5 ± 0.5 |  |

C=CN1C=CONC1O

| product | barrier (kcal/mol) | kind |
|---|---|---|
| C/C=N/C=C\ONC=O | 32.0 ± 0.6 |  |
| C/C=N\C=C/ONC=O | 42.4 ± 0.7 |  |
| C=CN/C=C\ONC=O | 45.7 ± 0.6 |  |
| C=C/N=C/CONC=O | 48.2 ± 0.7 |  |
| C=CN1C=CON=C1.O | 50.1 ± 0.6 | loss of water |

C/N=C(\F)OC(C)O

| product | barrier (kcal/mol) | kind |
|---|---|---|
| CC=O.CNC(=O)F | 13.9 ± 0.6 | loss of acetaldehyde |
| C=CO.CNC(=O)F | 40.0 ± 0.6 |  |

CO[C@@]1(C)N[C@H]1F

| product | barrier (kcal/mol) | kind |
|---|---|---|
| COC(C)(F)C=N | 45.2 ± 0.5 |  |
| CC1=NC1F.CO | 59.0 ± 0.5 | loss of methanol |
| COC1(C)C=N1.F | 60.1 ± 0.5 | loss of hydrogen fluoride |
| C=C1NC1F.CO | 80.3 ± 0.5 | loss of methanol |

C1N[C@@H]2C[C@H]1CO2

| product | barrier (kcal/mol) | kind |
|---|---|---|
| OCC1CC=NC1 | 53.4 ± 0.5 |  |
| OCC1C=CNC1 | 59.9 ± 0.6 |  |
| OCC1C[C]NC1 | 61.5 ± 0.5 |  |
| NCC1C=COC1 | 81.9 ± 2.1 |  |
| C=NC1CCCO1 | 112.9 ± 0.6 |  |

C=C(CC)SC(N)SNCC

| product | barrier (kcal/mol) | kind |
|---|---|---|
| CCC(C)=S.CCNSC=N | 31.3 ± 0.8 |  |

FC[C@H]1[C@H]2[C@H](Br)[C@@H]12

| product | barrier (kcal/mol) | kind |
|---|---|---|
| FCC1=CC(Br)C1 | 66.8 ± 0.5 |  |
| C[C@@]1(F)[C@@H]2[C@@H](Br)[C@@H]21 | 86.2 ± 0.5 |  |

CC1(N)C=CN1.FC1CC1=S

| product | barrier (kcal/mol) | kind |
|---|---|---|
| C[C@@]1(N)N[C@H]2S[C@]3(C[C@@H]3F)[C@H]21 | 6.5 ± 0.8 | [2+2] cycloaddition |